[1,5] shift of a group, calculated (electronic energies, gas phase; closed-shell steps only; from a machine-learned potential)

reaction energy, barrier in kcal/mol
CC/C(=C/C=N)OC>>CCC(=O)/C=C\NC  -24.5 ± 0.6  55.8 ± 0.6
B/C(C#CC)=C(\Cl)C(C)P>>BC(=C=C(C)C)/C(Cl)=C/P  -2.5 ± 0.7  71.7 ± 2.1
COC(N)=C=C=S>>CSC#CC(N)=O  -10.8 ± 0.5  57.8 ± 0.6
COC1C=CN=C1>>COC1C=CC=N1  -7.1 ± 0.5  35.3 ± 0.5
ONc1cc(=S)o[nH]1>>N=C(/C=C1\OS1)NO  15.5 ± 0.6  31.6 ± 0.6
CN/N=C\C#N>>CN=C=CN=N  29.0 ± 0.4  81.4 ± 0.5